Calculated relative energies of isomers, kcal/mol (gas phase, electronic energies; best shapes found; ±0.6 kcal/mol)

| isomer | energy |
|---|---|
| N=Cc1[nH+]c([O-])co1 | 0.0 |
| N=CC1=NC(=O)C1O | 13.0 |
| N=C[C@@]12NC(=O)[C@@H]1O2 | 24.6 |

---

| isomer | energy |
|---|---|
| N[C@@H]1OC[C@H](O)C1=O | 0.0 |
| N/C=C(\O)C(O)C=O | 3.9 |
| N=CC(=O)C(O)CO | 6.0 |
| [NH2+]=C1OC[C@H](O)[C@@H]1[O-] | 18.4 |
| O[C@H]1CO[C@H]2N[C@]21O | 21.2 |

---

| isomer | energy |
|---|---|
| O=C=C1C=CN[SiH]1Cl | 0.0 |
| O=C1C=CC=N[SiH]1Cl | 15.7 |
| OC1=C=CC=N[SiH]1Cl | 51.2 |

---

| isomer | energy |
|---|---|
| CBC(=C\[SiH3])/N=C/C | 0.0 |
| C/[BH-]=C1\[NH+]=CCC1[SiH3] | 0.4 |
| C=C/N=C\C([SiH3])BC | 1.5 |
| C=CN/C(BC)=C/[SiH3] | 1.7 |